Calculated relative energies of isomers, kcal/mol (gas phase, electronic energies; best shapes found; ±0.6 kcal/mol)

isomer,energy
C=C1CBN[SiH2]C1,0
C=C1CNB[SiH2]C1,34
B1CC2(CN1)C[SiH2]2,44
B=NCC(=C)C[SiH3],57
CC12C[SiH2]BN1C2,63
CC12CNB1[SiH2]C2,68

isomer,energy
CC1=NC(=O)NN=CC1,0
CC1(N=C=O)C=NNC1,1
C=C(C/C=N/N)N=C=O,13
C[C@]1(N=C=O)C[C@H]1N=N,26

isomer,energy
C/C=C(\SC)C(=O)S,0
C/C=C(/SC)C(=O)S,2
C/C=C(/SC)C(O)=S,6
C=C/C(SC)=C(\O)S,17
CSC1=CCC1(O)S,25

isomer,energy
N=C1OC[C@H]([SiH2]N)[C@H]1N,0
N=C1N[SiH2][C@@H](CO)[C@H]1N,4
N#C[C@H](N)[C@H](CO)[SiH2]N,7